Isomers, calculated energies in kJ/mol (gas phase, electronic energies; best shapes found; machine-learned potential, ±1.8 kJ/mol)

isomer,energy
CC1=CCBO1,0
CBCC=C=O,183
B/C=C/C(C)=O,197
BCC(=O)C=C,215
CC(=O)C1BC1,232
C/C(O)=C1/BC1,285